Calculated relative energies of isomers, kcal/mol (gas phase, electronic energies; best shapes found; machine-learned potential)

S=C1OCC[C@H]2S[C@@]12CBr < S=C1OCC=CC1(S)CBr < S[C@]12OCC=C[C@@]1(CBr)S2 < O=C/C=C\C(S)(C=S)CBr < S[C@@]1(CBr)[C@@H]2C=CO[C@@]21S
0.0, 8.6 ± 0.7, 14.9 ± 0.7, 25.0 ± 0.7, 25.5 ± 0.7

---

O=C=NC(=O)C(F)(S)S < O=C1N=C(S)OC1(F)S < O=C(S)/N=C1/OC1(F)S < OC(=S)/N=C1/OC1(F)S
0.0, 1.1 ± 0.6, 35.2 ± 0.6, 40.5 ± 0.6

---

CC1CC=C2OCCC=C21 < C/C=C/C=C1\C=CCCO1 < C=C/C=C1/OCCC=C1C < CC/C=C\C#CCCC=O < CC/C=C\C1=C=CCCO1
0.0, 13.5 ± 0.4, 16.6 ± 0.4, 34.8 ± 0.4, 56.9 ± 0.4

---

CN(O)C1(C)COC(=N)C1 < CN1OC(N)=CC1(C)CO < CN(O)C1(C)C=C(N)OC1 < CN(O)C(C)(C=C=N)CO < C[N+](=O)C(C)(/C=C/[NH-])CO
0.0, 8.7 ± 0.7, 9.1 ± 0.7, 30.4 ± 0.7, 49.6 ± 2.1

---

C=C([SiH3])C(C)=O < C=C(C)C(=O)[SiH3] < C[C@]12C[C@@]1([SiH3])O2
0.0, 8.0 ± 0.4, 53.3 ± 0.4

---

C/C(N)=[NH+]/C(C)[S-] < C=C(N)NC(C)S < C/C(N)=[NH+]\C(C)[S-] < C=C(N)[NH2+]C(C)[S-] < C=C([NH3+])[N-]C(C)S
0.0, 0.8 ± 0.5, 11.4 ± 0.5, 24.3 ± 0.5, 42.1 ± 0.5

---

C/C(C=O)=C1\CNC1=N < C=C(C)C(=C)C(=N)N=O < C=C(C)C1=C(N=O)NC1 < CC(C)=C1CN=C1N=O < CC1=CC12CN/C2=N/O < CC1=C2CNC2(N=O)C1
0.0, 48.4 ± 2.1, 58.8 ± 0.6, 59.2 ± 2.1, 70.9 ± 0.6, 93.4 ± 0.6

---

NC1=C=CC=CN1 < N=C/C=C\C#CN < N=C=C=CCC=N < N=C1CC=C=C1N
0.0, 11.8 ± 0.5, 18.9 ± 0.5, 22.2 ± 0.5

---

F[C@H]1COC[C@@]1(Cl)CCl < C[C@]1(F)OC[C@@]1(Cl)CCl < C=C(F)C(Cl)(CO)CCl < C=C(F)C(Cl)(Cl)CCO < OC[C@]1(CCl)C[C@@]1(F)Cl
0.0, 4.2 ± 0.7, 9.0 ± 0.6, 13.2 ± 0.6, 16.8 ± 0.6

---

CC(C)(N)C(=O)CCl < C[C@]1(N)C[C@@]1(O)CCl < CC1(C)NC1(O)CCl
0.0, 15.9 ± 0.6, 16.6 ± 0.6